Computed reactions, easiest found (electronic energies, gas phase; relative to separate molecules; products apart, ions in contact; closed-shell steps only; from a machine-learned potential)

Reactions of CCCC(F)C(C)(C)CS
- CC/C=C/C(C)(C)CS.F: barrier 251 ± 3 kJ/mol; ΔE = 58 ± 3 kJ/mol  (loss of hydrogen fluoride)
- C.CCCC(F)/C(C)=C\S: barrier 341 ± 3 kJ/mol; ΔE = 85 ± 3 kJ/mol  (loss of methane)
- CCC[C@H](F)[C@@](C)(S)CC: barrier 367 ± 3 kJ/mol; ΔE = 0 ± 3 kJ/mol


Reactions of CC[C@](Cl)(NC)[C@@H](C)Cl
- C/C=C(\NC)C(C)Cl.Cl: barrier 99 ± 3 kJ/mol; ΔE = 85 ± 3 kJ/mol  (loss of hydrogen chloride)
- CC/C([NH2+]C)=C(/C)Cl.[Cl-]: barrier 297 ± 3 kJ/mol; ΔE = 179 ± 3 kJ/mol  (loss of chloride)
- CC/C(NC)=C(/C)Cl.Cl: barrier 308 ± 3 kJ/mol; ΔE = 89 ± 3 kJ/mol  (loss of hydrogen chloride)
- CCC(=N)C(C)Cl.CCl: barrier 327 ± 3 kJ/mol; ΔE = 67 ± 3 kJ/mol  (loss of chloromethane)


Reactions of C=NOC(O)(O)N=C=C(C)S
- C/C(S)=C(/CN=O)N=C(O)O: barrier 144 ± 3 kJ/mol; ΔE = -52 ± 3 kJ/mol  ([3,3] sigmatropic shift)
- C=NOC(O)(O)[NH+]=C=C(C)[S-]: barrier 176 ± 3 kJ/mol; ΔE = 48 ± 3 kJ/mol  ([1,4] hydrogen shift)
- C=NOC(=O)N=C=C(C)S.O: barrier 187 ± 3 kJ/mol; ΔE = 26 ± 3 kJ/mol  (loss of water)
- CC(S)=C=NC(=O)O.CN=O: barrier 204 ± 3 kJ/mol; ΔE = 58 ± 3 kJ/mol
- C=NOC(O)(O)/N=C/C(C)=S: barrier 211 ± 3 kJ/mol; ΔE = -60 ± 3 kJ/mol  ([1,3] hydrogen shift)
- C#N.CC(S)=C=NC(O)(O)O: barrier 249 ± 3 kJ/mol; ΔE = -114 ± 3 kJ/mol  (loss of hydrogen cyanide)


Reactions of O=NSC1=CCO1
- C=CC(=O)SN=O: barrier 104 ± 2 kJ/mol; ΔE = -124 ± 2 kJ/mol  (ring opening)


Reactions of C=C1CC(C)(CCl)N=C=C1N
- C=C1C[C@](C)(CCl)[C@]1(N)C#N: barrier 76 ± 9 kJ/mol; ΔE = -124 ± 3 kJ/mol  ([1,3] shift of a group)
- C=C1CC(C)(CCl)N=CC1=N: barrier 142 ± 3 kJ/mol; ΔE = -159 ± 3 kJ/mol  ([1,3] hydrogen shift)


Reactions of C#CC(C)(C)/C(=N\CN)SC
- C#CC(C)(C)C(=N)SC.C=N: barrier 252 ± 3 kJ/mol; ΔE = 70 ± 3 kJ/mol
- C=NC1(SC)/C(=C\N)C1(C)C: barrier 294 ± 9 kJ/mol; ΔE = 10 ± 3 kJ/mol
- CSC1=NCNC=CC1(C)C: barrier 357 ± 3 kJ/mol; ΔE = -126 ± 3 kJ/mol
- C=C1CC1(C)/C(=N\CN)SC: barrier 363 ± 9 kJ/mol; ΔE = -2 ± 3 kJ/mol


Reactions of COC(C)(C[SiH3])N(C)O
- COC1(C)C[SiH2]ON1C.[H][H]: barrier 169 ± 3 kJ/mol; ΔE = -44 ± 3 kJ/mol  (loss of hydrogen)
- C=NC(C)(C[SiH3])OC.O: barrier 242 ± 3 kJ/mol; ΔE = -100 ± 3 kJ/mol  (loss of water)


Reactions of CN1CCC(O)/C1=C(/O)F
- C[NH+]1CCC(O)/C1=C(/[O-])F: barrier 56 ± 3 kJ/mol; ΔE = -5 ± 3 kJ/mol  ([1,4] hydrogen shift)
- CN1CCC(O)C1=C=O.F: barrier 212 ± 3 kJ/mol; ΔE = 62 ± 3 kJ/mol  (loss of hydrogen fluoride)
- CN1CCC=C1C(=O)F.O: barrier 250 ± 3 kJ/mol; ΔE = -56 ± 3 kJ/mol  (loss of water)
- C.O=C(F)C1=NCCC1O: barrier 265 ± 9 kJ/mol; ΔE = -59 ± 3 kJ/mol  (loss of methane)
- CN1CC=C/C1=C(/O)F.O: barrier 290 ± 3 kJ/mol; ΔE = 45 ± 3 kJ/mol  (loss of water)
- CCN(C)/C(C=O)=C(\O)F: barrier 372 ± 3 kJ/mol; ΔE = 3 ± 3 kJ/mol
- CN(/C=C(\O)F)CCC=O: barrier 383 ± 9 kJ/mol; ΔE = 31 ± 3 kJ/mol


Reactions of CC(C)C#C/C=N/P
- CC(C)C#C[CH-][NH+]=P: barrier 207 ± 2 kJ/mol; ΔE = 30 ± 2 kJ/mol  ([1,2] hydrogen shift)
- CC1CC1=C=CNP: barrier 293 ± 2 kJ/mol; ΔE = 73 ± 2 kJ/mol


Reactions of N=CCCN(N)CN
- NCN1CCC(N)N1: barrier 201 ± 3 kJ/mol; ΔE = -48 ± 2 kJ/mol
- C=N.N=CCCNN: barrier 259 ± 2 kJ/mol; ΔE = 95 ± 2 kJ/mol
- N.N=CCC/N=C\N: barrier 320 ± 2 kJ/mol; ΔE = -77 ± 2 kJ/mol  (loss of ammonia)
- N.N=CC/C=N/CN: barrier 326 ± 2 kJ/mol; ΔE = -47 ± 2 kJ/mol  (loss of ammonia)


Reactions of CC1[C]N=CC1.FN1CCCC1
- C[C@H]1[C-]=N[C@H]([N+]2(F)CCCC2)C1: barrier -1 ± 9 kJ/mol; ΔE = -23 ± 9 kJ/mol  (addition)


Reactions of [SiH3]C(=S)C1=CCCC1
- [SiH2]=C(S)C1=CCCC1: barrier 214 ± 2 kJ/mol; ΔE = 77 ± 2 kJ/mol  ([1,3] hydrogen shift)
- [SiH3]/C(S)=C1\C=CCC1: barrier 262 ± 2 kJ/mol; ΔE = -8 ± 2 kJ/mol  ([1,5] hydrogen shift)